Calculated reactions, lowest barriers found (gas phase, electronic energies; reactants and products apart; from a machine-learned potential, ±0.03 eV)

Reactions of C=C=C(C#N)C(C)CO
* C=C/C(C#N)=C/C.C=O, barrier 1.92 eV, energy change +0.12 eV  (loss of formaldehyde)
* CC1=C(C#N)C(C)CO1, barrier 2.30 eV, energy change -1.45 eV
* C=C=C1C(=N)OCC1C, barrier 2.74 eV, energy change -0.21 eV
* C=C1OCC(C)C1=C=N, barrier 3.01 eV, energy change -0.06 eV
* C=C=C=C=N.C=CCO, barrier 3.35 eV, energy change +2.53 eV
* C=C=C(C#N)CC.C=O, barrier 4.07 eV, energy change +0.87 eV  (loss of formaldehyde)

---

Reactions of C/C(O)=C1/NS1.OC=C1CCC1
* CC(=O)[C@@]1([C@@H](O)C2CCC2)NS1, barrier 0.87 eV, energy change -2.17 eV  (addition)
* C[C@@](O)([C@H]1NS1)[C@@H](O)C1=CCC1, barrier 1.45 eV, energy change -1.40 eV  (addition)

---

Reactions of C=CON1C=CO1.FC1(Cl)C=N1
* F[C@@H](C[C@@H]1N=C1Cl)ON1C=CO1, barrier 1.18 eV, energy change -1.41 eV